Easiest reactions found, calculated (gas phase, no zero-point energy; reactants and products apart; closed-shell steps only)

Reactant: CC1(C)COCC=C1CO
Product: C=C1C(O)COCC1(C)C
Barrier: 283 ± 2 kJ/mol
Reaction energy: -3 ± 2 kJ/mol

Reactant: CC1(C)COCC=C1CO
Product: C.CC1=C(CO)C=COC1
Barrier: 347 ± 2 kJ/mol
Reaction energy: +64 ± 2 kJ/mol

Reactant: CC1(C)COCC=C1CO
Product: C=C1C=COCC1(C)C.O
Barrier: 359 ± 2 kJ/mol
Reaction energy: +9 ± 2 kJ/mol

Reactant: CC1(C)COCC=C1CO
Product: C=O.CC1(C)C=CCOC1
Barrier: 374 ± 2 kJ/mol
Reaction energy: +84 ± 2 kJ/mol

Reactant: CC1(C)COCC=C1CO
Product: CC(C)(C)/C(=C\C=O)CO
Barrier: 403 ± 9 kJ/mol
Reaction energy: +18 ± 2 kJ/mol

Reactant: C#CCO[N+](=O)[O-].C#[N+][O-]
Product: O=[N+]([O-])OCc1cnoc1
Barrier: 56 ± 3 kJ/mol
Reaction energy: -337 ± 3 kJ/mol

Reactant: C#CCO[N+](=O)[O-].C#[N+][O-]
Product: O=[N+]([O-])OCc1ccno1
Barrier: 57 ± 3 kJ/mol
Reaction energy: -342 ± 3 kJ/mol

Reactant: C#CCO[N+](=O)[O-].C#[N+][O-]
Product: C#CCO[N+](=O)O/C=N\[O-]
Barrier: 153 ± 9 kJ/mol
Reaction energy: +126 ± 9 kJ/mol

Reactant: C#CCO[N+](=O)[O-].C#[N+][O-]
Product: O=[N+]([O-])O.[C-]#[N+]OCC#C
Barrier: 247 ± 3 kJ/mol
Reaction energy: +57 ± 3 kJ/mol

Reactant: N=C(Cl)C1=NCOC1Cl
Product: C=NC(Cl)(C=O)C(=N)Cl
Barrier: 166 ± 3 kJ/mol
Reaction energy: +62 ± 3 kJ/mol

Reactant: N=C(Cl)C1=NCOC1Cl
Product: C=NC(C(=N)Cl)C(=O)Cl
Barrier: 284 ± 3 kJ/mol
Reaction energy: +25 ± 3 kJ/mol

Reactant: N=C(Cl)C1=NCOC1Cl
Product: Cl.N=C=C1N=COC1Cl
Barrier: 307 ± 3 kJ/mol
Reaction energy: +108 ± 3 kJ/mol

Reactant: N=C(Cl)C1=NCOC1Cl
Product: N/C(Cl)=C1\N=COC1Cl
Barrier: 386 ± 3 kJ/mol
Reaction energy: -20 ± 3 kJ/mol

Reactant: CS(=O)(=O)CCC#N
Product: C=CC#N.CS(=O)O
Barrier: 224 ± 3 kJ/mol
Reaction energy: +122 ± 2 kJ/mol

Reactant: CS(=O)(=O)CCC#N
Product: CS(=O)(O)=CCC#N
Barrier: 255 ± 2 kJ/mol
Reaction energy: +191 ± 2 kJ/mol

Reactant: CS(=O)(=O)CCC#N
Product: C=S(=O)(O)CCC#N
Barrier: 266 ± 2 kJ/mol
Reaction energy: +193 ± 2 kJ/mol

Reactant: CS(=O)(=O)CCC#N
Product: C=S1(=O)CCC(=N)O1
Barrier: 367 ± 2 kJ/mol
Reaction energy: +189 ± 2 kJ/mol

Reactant: CS(=O)(=O)CCC#N
Product: N=C1CCS(=O)(=O)C1
Barrier: 388 ± 2 kJ/mol
Reaction energy: +10 ± 2 kJ/mol

Reactant: CS(=O)(=O)CCC#N
Product: CS(=O)(=O)CC=C=N
Barrier: 389 ± 2 kJ/mol
Reaction energy: +103 ± 2 kJ/mol

Reactant: CS(=O)(=O)CCC#N
Product: CS(=O)(=O)C1CC1=N
Barrier: 434 ± 2 kJ/mol
Reaction energy: +163 ± 2 kJ/mol